Computed reactions and their energies (electronic energies, gas phase; reactants and products apart; closed-shell steps only; machine-learned potential)

Reactions of C=C(C)/C=C/C.C=CO
  C/C=C/C(C)(C)CC=O   reaction energy -114 ± 2 kJ/mol
  C=C(C)CC(C)CC=O   reaction energy -113 ± 2 kJ/mol
  C/C=C/C(C)CCC=O   reaction energy -109 ± 2 kJ/mol
  C=C(/C=C/C)CC(C)O   reaction energy -99 ± 2 kJ/mol
  C=COC(C)C=C(C)C   reaction energy -56 ± 2 kJ/mol

---

Reactions of C=C(C)CC#N.C=CO
  C=C(C)CC(=N)CC=O   reaction energy -61 ± 3 kJ/mol
  CC(C)(CC#N)CC=O   reaction energy -141 ± 3 kJ/mol
  CC(CC#N)CCC=O   reaction energy -128 ± 3 kJ/mol
  C/C(=C\C#N)CC(C)O   reaction energy -111 ± 3 kJ/mol
  C=C(CC#N)CCCO   reaction energy -79 ± 3 kJ/mol
  C=COC(C)(C)CC#N   reaction energy -67 ± 3 kJ/mol
  C=COCC(C)CC#N   reaction energy -59 ± 3 kJ/mol

---

Reactions of C/C=C\Cc1ccccc1.C=CO
  CCC(CC=O)Cc1ccccc1   reaction energy -137 ± 2 kJ/mol
  C[C@H](O)[C@H](C)/C=C/c1ccccc1   reaction energy -113 ± 2 kJ/mol
  C=COC1(C/C=C\C)C=CC=CC1   reaction energy 77 ± 2 kJ/mol

---

Reactions of C=C(C)C(=O)OC.C=CO
  COC(=O)C(C)CCC=O   reaction energy -127 ± 2 kJ/mol
  COC(=O)C(C)(C)CC=O   reaction energy -132 ± 2 kJ/mol
  C=C(CC(C)O)C(=O)OC   reaction energy -99 ± 2 kJ/mol
  C=COC(C)(C)C(=O)OC   reaction energy -55 ± 2 kJ/mol

---

Reactions of C/C=C/CCl.C=CO
  CC(CC=O)CCCl   reaction energy -130 ± 2 kJ/mol
  CCC(CCl)CC=O   reaction energy -137 ± 2 kJ/mol
  CC(/C=C\Cl)CCO   reaction energy -88 ± 2 kJ/mol
  C=C[C@H](CCl)[C@H](C)O   reaction energy -92 ± 2 kJ/mol
  C=COC(C)CCCl   reaction energy -72 ± 2 kJ/mol

---

Reactions of C=C(C)COC.C=CO
  COCC(C)(C)CC=O   reaction energy -135 ± 2 kJ/mol
  C=COC(C)(C)COC   reaction energy -69 ± 2 kJ/mol

---

Reactions of C/C=C/NC(C)=O.C=CO
  CC(=O)NCC(C)CC=O   reaction energy -130 ± 3 kJ/mol

---

Reactions of C/C=C/OC(F)(F)F.C=CO
  CC(CC=O)COC(F)(F)F   reaction energy -136 ± 3 kJ/mol
  CCC(CC=O)OC(F)(F)F   reaction energy -144 ± 3 kJ/mol
  C=C[C@H](OC(F)(F)F)[C@H](C)O   reaction energy -94 ± 3 kJ/mol

---

Reactions of C=C(C)CN.C=CO
  CC(C)(CN)CC=O   reaction energy -136 ± 2 kJ/mol
  CC(CN)CCC=O   reaction energy -125 ± 2 kJ/mol
  C/C(=C/N)CCCO   reaction energy -109 ± 2 kJ/mol
  C=C(CN)CC(C)O   reaction energy -99 ± 2 kJ/mol
  C/C(=C\N)CCCO   reaction energy -105 ± 2 kJ/mol
  C=CNCC(=C)C.O   reaction energy -34 ± 2 kJ/mol
  C=C(C)CNC(C)O   reaction energy -90 ± 2 kJ/mol

---

Reactions of C=C(C)CC(=O)O.O
  C=C(C)CC(O)(O)O   reaction energy 5 ± 1 kJ/mol
  CC(C)(O)CC(=O)O   reaction energy -77 ± 1 kJ/mol
  CC(CO)CC(=O)O   reaction energy -51 ± 1 kJ/mol

---

Reactions of C=C(C)S(C)=O.O
  C[C-](CO)[S+](C)O   reaction energy 71 ± 2 kJ/mol
  CC(CO)S(C)=O   reaction energy -58 ± 2 kJ/mol
  CS(=O)C(C)(C)O   reaction energy -83 ± 2 kJ/mol

---

Reactions of C=C(C)c1ccco1.O
  CC(C)(O)c1ccco1   reaction energy -48 ± 2 kJ/mol
  CC(C)=C1OC=CC1O   reaction energy 22 ± 2 kJ/mol
  C=C(C)C1=CC(O)CO1   reaction energy 16 ± 2 kJ/mol
  C=C(C)C1(O)CC=CO1   reaction energy 9 ± 2 kJ/mol
  C=C(C)C1(O)C=CCO1   reaction energy 23 ± 2 kJ/mol
  CC(CO)c1ccco1   reaction energy -33 ± 2 kJ/mol
  C=C(C)[C@H]1OC=C[C@@H]1O   reaction energy 37 ± 2 kJ/mol
  C=C(C)[C@H]1C=C[C@H](O)O1   reaction energy 27 ± 2 kJ/mol
  C/C(CO)=C1\CC=CO1   reaction energy 35 ± 2 kJ/mol